[1,3] hydrogen shift: 10 computed examples (electronic energies, gas phase; closed-shell steps only)

barrier, reaction energy in kJ/mol
CC(O)CC(=O)CS(C)=O → CC(O)C/C([O-])=C\[S+](C)O: 184 ± 3, +70 ± 3
C=[O+]CBr → C/[O+]=C/Br: 187 ± 1, -39 ± 1
CC(=O)CC(O)C(N)=O → CC(=O)CC(O)C(=N)O: 202 ± 3, +56 ± 3
C#CC(O)CC(=O)CC=O → C#CC(O)CC(=O)/C=C/O: 253 ± 2, +9 ± 2
O=CCC(=O)CBr → O=C/C=C(\O)CBr: 257 ± 2, -16 ± 2
C=CC(=S)C1(F)CCO1 → C=C=C(S)C1(F)CCO1: 277 ± 3, +63 ± 3
C=C(C)C(O)CC(=O)COC(F)(F)F → C=C(C)C(O)/C=C(/O)COC(F)(F)F: 305 ± 4, +53 ± 4
CC(=O)CCC(=O)CCO → CC(=O)C/C=C(\O)CCO: 309 ± 2, +52 ± 2
O=C(CS)CCO → OC/C=C(\O)CS: 313 ± 2, +47 ± 2
COCC(=O)CC(O)C(=O)O → COCC(=O)CC(O)=C(O)O: 326 ± 2, +92 ± 2